Calculated relative energies of isomers, kcal/mol (gas phase, electronic energies; best shapes found)

| isomer | energy |
|---|---|
| C=C1OCN2CC12 | 0.0 |
| C=C=CC/N=C\O | 4.5 ± 0.5 |
| C#CC(O)CN=C | 18.0 ± 0.5 |
| C=NCC=C=CO | 18.0 ± 0.5 |
| C#CC1CN1CO | 29.0 ± 0.5 |

| isomer | energy |
|---|---|
| O=CO/C=N\SN=O | 0.0 |
| O/N=C1\OC=NSO1 | 6.7 ± 0.6 |
| O=NC1OC=NSO1 | 20.7 ± 0.6 |

| isomer | energy |
|---|---|
| C[C@@H]1CC(O)=C[C@@H]1N | 0.0 |
| C=C(O)/C=C(/N)CC | 8.7 ± 0.6 |
| C=C([O-])CC(=[NH2+])CC | 36.3 ± 0.6 |

| isomer | energy |
|---|---|
| O=CCC1C=C([O-])OC1=O | 0.0 |
| O=C1OC([O-])=CC1/C=C/O | 12.2 ± 0.4 |
| O=C1OC([O-])=C[C@@]12C[C@@H]2O | 14.4 ± 0.4 |
| Cc1cc([O-])oc1OC=O | 15.7 ± 0.4 |

| isomer | energy |
|---|---|
| C=NC(CO)OC(C)=N | 0.0 |
| CC(=N)OC/N=C/CO | 2.8 ± 0.6 |
| CC(=O)NN1CC1CO | 20.1 ± 0.6 |
| C=C(O)NN1CC1CO | 41.7 ± 0.6 |

| isomer | energy |
|---|---|
| c1ccc(N2CC2)cc1 | 0.0 |
| C=C/N=C1/C=CC=CC1 | 10.2 ± 0.6 |
| C1=CC2(C=CC1)C1CN12 | 44.0 ± 0.6 |
| C1=CC=CCC=1N1CC1 | 73.3 ± 0.7 |

| isomer | energy |
|---|---|
| FC1CN1C(F)(F)F | 0.0 |
| C/C(=N/F)C(F)(F)F | 25.2 ± 0.6 |
| FN1CC1C(F)(F)F | 43.1 ± 0.6 |
| FC1CN(F)C1(F)F | 51.5 ± 0.6 |

| isomer | energy |
|---|---|
| N=C(CCO)N=C=O | 0.0 |
| O=C=N/N=C\CCO | 30.7 ± 0.6 |
| O=C1N=NCCCO1 | 30.9 ± 0.6 |
| O=C=NNC1CCO1 | 46.0 ± 0.6 |
| C=C/N=N\C(=O)CO | 52.2 ± 0.6 |
| O=C/N=N\C=C\CO | 58.7 ± 0.6 |

| isomer | energy |
|---|---|
| CC(=N)COC(=O)NSCS | 0.0 |
| CC(C)=NOC(=O)NSCS | 27.8 ± 0.8 |
| C=C(C)NOC(=O)NSCS | 38.1 ± 0.8 |

| isomer | energy |
|---|---|
| OB(O)/N=C\Cc1ccco1 | 0.0 |
| OB(O)/N=C/C=C1\CC=CO1 | 9.3 ± 0.8 |
| OB(O)N1CC1c1ccco1 | 12.5 ± 0.8 |
| OB1O[C@@]2(CC=CO2)[C@H]2CN12 | 20.8 ± 0.8 |
| [CH2-]/[N+](=C\c1ccco1)B(O)O | 30.3 ± 0.8 |
| O[B-](O)=NC/C=C1\C=CC=[O+]1 | 54.9 ± 2.1 |
| OB(O)[NH+]1[CH-]C1c1ccco1 | 55.9 ± 0.8 |